Computed reactions and their energies (gas phase, electronic energies; products apart; closed-shell steps only)

From CC#C/C=C/C(O)CF
→ C=C(O)/C=C/C#CC.F: reaction energy +4.1 ± 0.6 kcal/mol
→ CC#CC[C@H]1O[C@@H]1CF: reaction energy +13.9 ± 0.6 kcal/mol
→ CC#C/C=C/C=C/F.O: reaction energy +9.7 ± 0.6 kcal/mol
→ C=C=C=CCC(O)CF: reaction energy +12.2 ± 0.6 kcal/mol
→ CC=C=C[C@H]1O[C@@H]1CF: reaction energy +15.5 ± 0.6 kcal/mol
→ CC#CC=C=CCF.O: reaction energy +27.3 ± 0.6 kcal/mol
→ CC=C=C[C@H]1[C@@H](O)[C@H]1F: reaction energy +17.9 ± 0.6 kcal/mol
From O=C(O)C/C=C/C(O)Br
→ Br.O=C/C=C/CC(=O)O: reaction energy +9.0 ± 0.7 kcal/mol
→ C=CCC(O)Br.O=C=O: reaction energy -6.2 ± 0.6 kcal/mol
→ OC(O)=C/C=C/C(O)Br: reaction energy +19.5 ± 0.6 kcal/mol
→ O.O=C=C/C=C/C(O)Br: reaction energy +33.5 ± 0.6 kcal/mol
→ O[C@H]1C=C[C@@H]([C@H](O)Br)O1: reaction energy +13.9 ± 0.6 kcal/mol
From C=CC(O)SC
→ C/C=C\O.C=S: reaction energy +24.4 ± 0.4 kcal/mol
→ C/C=C/O.C=S: reaction energy +24.6 ± 0.4 kcal/mol
→ CSC/C=C/O: reaction energy -0.5 ± 0.4 kcal/mol
→ C=CC=O.CS: reaction energy +12.4 ± 0.4 kcal/mol
→ CS[C@H]1C[C@@H]1O: reaction energy +8.8 ± 0.4 kcal/mol
→ C=C=CSC.O: reaction energy +23.9 ± 0.4 kcal/mol
From OB(O)/C=C/C(O)C(F)F
→ O[B-](O)=CCC(=[OH+])C(F)F: reaction energy +58.5 ± 2.1 kcal/mol
→ OB(O)C[C@H]1O[C@@H]1C(F)F: reaction energy +9.6 ± 0.7 kcal/mol
→ F.OB(O)/C=C/C(O)=C/F: reaction energy +12.7 ± 0.7 kcal/mol
→ O=C(CCB(O)O)C(F)F: reaction energy -12.3 ± 0.7 kcal/mol
→ OB1O[C@H]1C[C@@H](O)C(F)F: reaction energy +30.8 ± 0.7 kcal/mol
→ O.OB(O)C=C=CC(F)F: reaction energy +17.9 ± 0.7 kcal/mol
→ OB(O)[C@H](F)[C@@H]1[C@@H](O)[C@H]1F: reaction energy +23.4 ± 0.7 kcal/mol
From CC(C)(C)/C=C/C(O)c1cccs1
→ CC(C)(C)CCC(=O)c1cccs1: reaction energy -18.2 ± 0.9 kcal/mol
From COc1ccc(/C=C/C(O)Br)cc1
→ Br.COc1ccc(/C=C/C=O)cc1: reaction energy +7.7 ± 0.9 kcal/mol
→ COc1ccc(C=C=CBr)cc1.O: reaction energy +27.9 ± 0.9 kcal/mol
→ C=O.OC(Br)/C=C/c1ccccc1: reaction energy +13.4 ± 0.9 kcal/mol